Easiest reactions found, calculated (electronic energies, gas phase; products apart; closed-shell steps only)

{"reactant": "CC(=O)O/C=C\\C=C/[SiH3]", "reactions_kcal_mol": [{"product": "CC(=O)O/C=C\\C1C[SiH2]1", "reaction_energy": 11, "barrier": 62, "error": 1}, {"product": "CC(=O)C([SiH3])/C=C/C=O", "reaction_energy": 1, "barrier": 63, "error": 1, "type": "[1,5] shift of a group"}, {"product": "CC(=O)[O+]1[CH-]C=CC[SiH2]1", "reaction_energy": 44, "barrier": 68, "error": 1}]}
{"reactant": "CC/C=C/C=C\\C#N", "reactions_kcal_mol": [{"product": "C/C=C\\C=C/C=C=N", "reaction_energy": 25, "barrier": 53, "error": 1, "type": "[1,7] hydrogen shift"}, {"product": "N#CC/C=C\\C1CC1", "reaction_energy": 16, "barrier": 71, "error": 1}, {"product": "C/C=C/C=C\\CC#N", "reaction_energy": 3, "barrier": 71, "error": 1, "type": "[1,5] hydrogen shift"}]}
{"reactant": "CS/C=C\\C=C/CC(=O)O", "reactions_kcal_mol": [{"product": "C[S+]1[CH-]C=CCC1C(=O)O", "reaction_energy": 29, "barrier": 62, "error": 1}]}
{"reactant": "OB(O)/C=C\\C=C\\C1CC1", "reactions_kcal_mol": [{"product": "C=CC/C=C/C=C\\B(O)O", "reaction_energy": -4, "barrier": 59, "error": 2}, {"product": "C=C/C=C/C1CC1.O=BO", "reaction_energy": 26, "barrier": 66, "error": 1}]}
{"reactant": "CP(C)/C=C/C=C/CO", "reactions_kcal_mol": [{"product": "CP(C)[C@H]1C=C[C@@H]1CO", "reaction_energy": 12, "barrier": 44, "error": 1, "type": "ring closure (ring of 4)"}, {"product": "C=C/C=C/P(C)C.C=O", "reaction_energy": 20, "barrier": 73, "error": 2, "type": "loss of formaldehyde"}]}
{"reactant": "C(/C=C\\C1CC1)=C/C1CC1", "reactions_kcal_mol": [{"product": "C=CC/C=C\\C=C/C1CC1", "reaction_energy": -3, "barrier": 61, "error": 2}, {"product": "C1=C[C@H](CC2CC2)[C@@H]2C[C@H]12", "reaction_energy": -14, "barrier": 97, "error": 1}]}
{"reactant": "C#C/C=C\\C=C\\OC", "reactions_kcal_mol": [{"product": "COC1C=C=CC=C1", "reaction_energy": 19, "barrier": 39, "error": 1, "type": "ring closure (ring of 6)"}]}
{"reactant": "FC/C=C/C=C\\OC(F)(F)F", "reactions_kcal_mol": [{"product": "FC[C@H]1C=C[C@H]1OC(F)(F)F", "reaction_energy": 10, "barrier": 52, "error": 1, "type": "ring closure (ring of 4)"}, {"product": "O=C/C=C\\C(CF)C(F)(F)F", "reaction_energy": -6, "barrier": 72, "error": 2, "type": "[1,5] shift of a group"}, {"product": "C=C=C/C=C\\OC(F)(F)F.F", "reaction_energy": 23, "barrier": 76, "error": 1, "type": "loss of hydrogen fluoride"}, {"product": "C=C/C=C\\C(F)OC(F)(F)F", "reaction_energy": -3, "barrier": 78, "error": 1, "type": "[1,5] shift of a group"}, {"product": "FC[C@H](F)[C@@H]1C=COC1(F)F", "reaction_energy": -6, "barrier": 100, "error": 1}]}
{"reactant": "C=C/C=C/OC(F)(F)F", "reactions_kcal_mol": [{"product": "FC(F)(F)OC1C=CC1", "reaction_energy": 9, "barrier": 40, "error": 1, "type": "ring closure (ring of 4)"}, {"product": "C=C/C=C/F.O=C(F)F", "reaction_energy": 12, "barrier": 78, "error": 1}]}
{"reactant": "CC(=O)N/C=C/C=C\\S", "reactions_kcal_mol": [{"product": "CC(=O)NC/C=C\\C=S", "reaction_energy": 5, "barrier": 29, "error": 1, "type": "[1,5] hydrogen shift"}]}
{"reactant": "C#C/C=C/C=C/CC", "reactions_kcal_mol": [{"product": "C#C[C@H]1C=C[C@@H]1CC", "reaction_energy": 15, "barrier": 44, "error": 1, "type": "ring closure (ring of 4)"}, {"product": "C#CC/C=C\\C1CC1", "reaction_energy": 15, "barrier": 74, "error": 1}, {"product": "C#CCC=C=CCC", "reaction_energy": 19, "barrier": 85, "error": 1, "type": "[1,3] hydrogen shift"}, {"product": "C=C=CC1C=C1CC", "reaction_energy": 33, "barrier": 100, "error": 1}, {"product": "C#C.C#C/C=C/CC", "reaction_energy": 44, "barrier": 133, "error": 1, "type": "loss of acetylene"}]}
{"reactant": "C[Si](C)(C)/C=C\\C=C/Cl", "reactions_kcal_mol": [{"product": "C[Si](C)(C)[C@H]1C=C[C@@H]1Cl", "reaction_energy": 10, "barrier": 51, "error": 1, "type": "ring closure (ring of 4)"}, {"product": "C[Si]1(C)CC1/C=C\\CCl", "reaction_energy": 21, "barrier": 69, "error": 2}, {"product": "C.C[Si](C)=CC=C=CCl", "reaction_energy": 61, "barrier": 84, "error": 1, "type": "loss of methane"}, {"product": "C[Si]1(C)CC1C/C=C\\Cl", "reaction_energy": 23, "barrier": 86, "error": 2}, {"product": "C[Si]1(C)C=CC(Cl)CC1", "reaction_energy": -16, "barrier": 87, "error": 1}, {"product": "CC(Cl)/C=C\\C=[Si](C)C", "reaction_energy": 25, "barrier": 91, "error": 1, "type": "[1,5] shift of a group"}]}